Computed barriers for different R in [R]NC(C)=O with formic acid (addition) (electronic energies, gas phase; relative to separate molecules; lowest routes found; machine-learned potential, ±3 kJ/mol)

R = amino: CC(=O)NN.O=CO → CC(O)(NN)OC=O

barrier, kJ/mol
CC(=O)NN(C)C.O=CO → CN(C)NC(C)(O)OC=O: 91
CC(=O)NC(C)(C)C.O=CO → CC(C)(C)NC(C)(O)OC=O: 45
C#CCNC(C)=O.O=CO → C#CCNC(C)(O)OC=O: 89
CC(=O)NN.O=CO → CC(O)(NN)OC=O: 77
CC(=O)NC#N.O=CO → CC(O)(NC#N)OC=O: 63